Addition: 10 computed examples (gas phase, electronic energies; relative to separate molecules; closed-shell steps only; from a machine-learned potential)

(reaction energy; eV)
- C=CCc1ccccc1.C=P → PCC/C=C/c1ccccc1: -1.22 ± 0.03
- C=CB(O)O.C=CN(C)C → C=CB(O)OC(C)N(C)C: -0.63 ± 0.03
- C=Cc1ccco1.OO → CC(OO)c1ccco1: -0.78 ± 0.02
- C=Cc1ccncc1.NO → CC(NO)c1ccncc1: -0.92 ± 0.03
- C=Cc1cccs1.c1cc[nH]c1 → C[C@H](c1cccs1)[C@@H]1C=CC=N1: -0.39 ± 0.04
- C=CC(F)F.c1ccncc1 → C=C(C(F)F)C1C=CCN=C1: +0.45 ± 0.03
- C=C[SiH3].Nc1ccccc1 → NC1(CC=[SiH2])C=CC=CC1: +1.37 ± 0.03
- C=CCN.c1cc[nH]c1 → C=CCNC1C=CNC1: +0.29 ± 0.03
- C=CC(F)F.CS → FC(F)CCCS: -1.16 ± 0.02
- C=CC1CCC1.C=COC → C=C(OC)C(C)C1CCC1: -1.23 ± 0.02